Loss of hydrogen fluoride, calculated reaction energy and barrier (electronic energies, gas phase; products apart; closed-shell steps only; ±3 kJ/mol)

reaction energy, barrier in kJ/mol
- CO[C@](O)(CCO)[C@H](F)S → COC(O)(C=S)CCO.F: +48, 212
- NC(N)=C(CF)C1(N)CCC1 → C=C(C(=N)N)C1(N)CCC1.F: +11, 96
- F[C@H]1C[C@H](Cl)O1 → ClC1C=CO1.F: +120, 267
- C/C=C(\CC)C(=O)NCF → C=NC(=O)/C(=C/C)CC.F: +93, 215
- CC[C@]1(F)OC(=O)[C@H]1C=N → C/C=C1/OC(=O)C1C=N.F: +91, 264
- C=CC1(F)CCCO1 → C=C=C1CCCO1.F: +143, 243
- CCC([SiH2]C)C(C)(C)F → CCC([SiH2]C)=C(C)C.F: +63, 232
- C=C(F)NCP(C)F → C=PCNC(=C)F.F: +182, 270
- CC(=C(N)N)C(C)F → C/C=C(\C)C(=N)N.F: +14, 72
- CC[C@]1(Cl)OC[C@@H](F)S1 → CCC1(Cl)OC=CS1.F: +39, 247
- CC1(F)C(=N)NCC1=O → C=C1C(=N)NCC1=O.F: +37, 253
- C=C(F)C(CC)C[SiH3] → C=C=C(CC)C[SiH3].F: +100, 314
- C/C(=C(/N)O)C(F)F → C/C(=C\F)C(=N)O.F: +28, 106
- C=CC(F)(CC)CC → C=C=C(CC)CC.F: +108, 286
- C=C1CO[C@H](O)[C@@]1(F)CF → C=C1COC(O)/C1=C\F.F: +50, 299